Lowest calculated barriers found (electronic energies, gas phase; products apart; closed-shell steps only)

reaction, barrier, reaction energy (kcal/mol)
CCC(F)/C(S)=C\OC -> CCC(F)C(=S)COC | 58.1 ± 0.6 | 3.5 ± 0.6
CCC(F)/C(S)=C\OC -> C=C.COC/C(S)=C/F | 64.6 ± 0.6 | 32.7 ± 0.6
CCC(F)/C(S)=C\OC -> CCC(F)=C=COC.S | 96.5 ± 0.6 | 39.1 ± 0.6
CCC(F)/C(S)=C\OC -> CCCF.COC=C=S | 102.6 ± 0.6 | 35.2 ± 0.6
CCC(F)/C(S)=C\OC -> CO.FC1CCC=C1S | 104.8 ± 0.6 | 1.1 ± 0.6
CCO/C(C=S)=N/C -> C=N/C(=C\S)OCC | 30.8 ± 0.6 | 8.3 ± 0.6
CCO/C(C=S)=N/C -> C=NC1(OCC)CS1 | 45.9 ± 2.1 | 4.5 ± 0.6
CCO/C(C=S)=N/C -> CCOC1S/C1=N\C | 52.1 ± 0.6 | 8.0 ± 0.6
CCO/C(C=S)=N/C -> CCN(C)C(=O)C=S | 53.6 ± 0.6 | -16.8 ± 0.6
CC(C)=C1CSCC1N -> C=C(C)C(=C)C(N)CS | 67.4 ± 0.7 | 16.0 ± 0.6
CC(C)=C1CSCC1N -> C=C(C(C)C)C(N)C=S | 68.1 ± 2.1 | 20.1 ± 0.6